Computed activation energies (gas phase, no zero-point energy)

{"reactant": "CCCC1=CC2CN=C1C2", "reactions_kj_mol": [{"product": "C=NC1=C(CCC)C=CC1", "barrier": 79, "error": 3, "type": "ring opening"}, {"product": "CCCC1=C2CC(C=N2)C1", "barrier": 209, "error": 3, "type": "[1,5] hydrogen shift"}, {"product": "CCCC1=CC2C=[NH+][C-]1C2", "barrier": 240, "error": 9, "type": "[1,2] hydrogen shift"}, {"product": "CCCC1=CC2C=C1NC2", "barrier": 260, "error": 9, "type": "[1,3] hydrogen shift"}]}